Computed reactions, easiest found (gas phase, no zero-point energy; relative to separate molecules; products apart, ions in contact; closed-shell steps only)

reaction, barrier, reaction energy (kcal/mol)
O=C([O-])CCCF -> O=C1CCCO1.[F-] | 23.6 ± 0.5 | 8.9 ± 0.5
O=C([O-])CCCF -> [O-]/C(O)=C\CCF | 53.5 ± 0.5 | 24.7 ± 0.5
O=C([O-])CCCF -> C=CCF.O=[C-]O | 70.2 ± 0.5 | 61.0 ± 0.5
Cc1nccn1C -> CC1(C)N=CC=N1 | 59.0 ± 0.5 | 10.0 ± 0.5
Cc1nccn1C -> CC1=NC(C)C=N1 | 65.6 ± 0.5 | 8.2 ± 0.5
Cc1nccn1C -> CC#[N+][CH-]/C=N/C | 66.2 ± 0.5 | 63.0 ± 0.5
Cc1nccn1C -> C=C1NC=CN1C | 74.3 ± 0.5 | 26.6 ± 0.5
Cc1nccn1C -> CC1=N[C]CN1C | 78.8 ± 0.5 | 66.0 ± 0.5
Cc1nccn1C -> CC#[N+][CH-]/C=N\C | 87.6 ± 0.5 | 65.4 ± 0.5
Cc1nccn1C -> C=C1N=CCN1C | 93.1 ± 0.5 | 26.0 ± 0.5
CC(N)C1=C(N)OCC1 -> C/C=C1\CCOC1=N.N | 31.2 ± 0.6 | 4.6 ± 0.6
CC(N)C1=C(N)OCC1 -> CC(N)C1(C(N)=O)CC1 | 50.5 ± 2.1 | -12.9 ± 0.6
CC(N)C1=C(N)OCC1 -> CC(N)C(=C=N)CCO | 69.1 ± 0.6 | 22.7 ± 0.6
N[C@@H](Cl)[C@@H]1[C@H]2C=NN12 -> N[C@@H](Cl)[C@@H]1C=CN=N1 | 27.8 ± 2.1 | -40.4 ± 0.6
N[C@@H](Cl)[C@@H]1[C@H]2C=NN12 -> Cl.N/C=C1/C2C=NN12 | 41.5 ± 0.6 | 31.4 ± 0.6
N[C@@H](Cl)[C@@H]1[C@H]2C=NN12 -> C#N.N[C@@H](Cl)[C@@H]1C=N1 | 74.3 ± 2.1 | -13.5 ± 0.6
CC1=CNCO1.O/C=N/C1CS1 -> C[C@@]1([C@@H](O)N[C@H]2CS2)C=NCO1 | 30.9 ± 0.8 | -19.5 ± 0.8
CC1=CNCO1.O/C=N/C1CS1 -> C[C@@H]1OCN[C@H]1[C@@H](O)/N=C1\CS1 | 40.5 ± 0.9 | -10.2 ± 0.8
CC(F)C(=O)[O-] -> C=CC(=O)[O-].F | 44.2 ± 0.4 | -8.9 ± 0.4
CC(F)C(=O)[O-] -> C/C(F)=C(/[O-])O | 55.5 ± 0.4 | 32.0 ± 0.4
CC(F)C(=O)[O-] -> C=CF.O=[C-]O | 74.7 ± 0.4 | 61.0 ± 0.4
CC(F)C(=O)[O-] -> C[CH-]F.O=C=O | 74.8 ± 2.0 | 72.5 ± 2.1
C=CPC(C)/C(O)=N/CC -> C/C=C(/O)N(CC)CC=P | 35.2 ± 0.7 | 20.1 ± 0.7
C=CPC(C)/C(O)=N/CC -> CCN1C(=O)[C@@H](C)P[C@@H]1C | 41.1 ± 0.7 | -34.0 ± 0.7
C=CPC(C)/C(O)=N/CC -> CC/N=C(\O)C(C)P1CC1 | 53.0 ± 2.1 | -4.9 ± 0.7
C=CPC(C)/C(O)=N/CC -> C.C=CPC(C)C(=O)N=C | 60.3 ± 0.7 | 15.1 ± 0.7
C=CPC(C)/C(O)=N/CC -> CCN1CC=P[C@@H](C)[C@H]1O | 78.2 ± 0.7 | -2.8 ± 0.7
C=CPC(C)/C(O)=N/CC -> C=CPCC.CCN=C=O | 78.3 ± 0.7 | 3.5 ± 0.7
C=CPC(C)/C(O)=N/CC -> C=CP.CCN1C(=O)C1C | 81.5 ± 0.7 | 43.0 ± 0.7
CC(C)C(N)Cl.N#COC1=NC1 -> CC(C)C(Cl)NC(=N)OC1=NC1 | 39.4 ± 0.8 | -35.7 ± 0.8
CC(C)C(N)Cl.N#COC1=NC1 -> CC(C)C(N)(Cl)C(=N)OC1=NC1 | 82.9 ± 0.8 | -27.0 ± 0.8